[R]c1ccco1 with chloride: computed barriers against R (electronic energies, gas phase; relative to the pair in contact; closed-shell steps only; lowest routes found; machine-learned potential, ±0.6 kcal/mol)

R = dihydroxyboryl: OB(O)c1ccco1.[Cl-] → [O-]/C(=C\C=C\Cl)B(O)O

R,barrier / kcal/mol,reaction energy / kcal/mol
chloro,37.4,3.3
dihydroxyboryl,61.5,38.2
carboxymethyl,45.2,20.1
cyclobutyl,52.0,29.3
acetyl,49.2,23.0
ethynyl,47.3,23.2
trifluoromethyl,43.1,16.8
difluoromethyl,44.8,19.4
mercapto,47.1,18.0
cyclopropyl,50.8,28.3
trifluoromethoxy,36.9,1.5
hydroxymethyl,44.3,17.2
2-oxopropyl,44.7,19.9
hydroxy,54.6,24.6
aminomethyl,46.6,22.6
oxiranyl,50.1,25.6
vinyl,47.6,24.4
dimethylamino,47.1,22.4